Computed barriers and reaction energies (gas phase, electronic energies; products apart; closed-shell steps only; machine-learned potential)

reactant: O=[C:1](C#[C:2]Cl)[C:3]1(F)C[S:5][CH2:4]1
product: O=[C:1]=C=[C:2](Cl)[S:5]C[C:3](F)=[CH2:4]
bonds: broken C1-C3, C4-S5; formed C2-S5
barrier: 58.2 ± 2.1 kcal/mol
reaction energy: -9.7 ± 0.7 kcal/mol

reactant: F[C:2]1(C(C#CCl)=[O:1])CS[CH2:3]1
product: F[C:2]1=C(C#CCl)[O:1][CH2:3]SC1
bonds: broken C2-C3; formed O1-C3
barrier: 66.4 ± 2.1 kcal/mol
reaction energy: 3.0 ± 0.7 kcal/mol

reactant: O=[C:1](C#CCl)[C:2]1(F)C[S:4][CH2:3]1
product: O=[C:1](C#CCl)[S:4]C[C:2](F)=[CH2:3]
bonds: broken C1-C2, C3-S4; formed C1-S4
barrier: 77.8 ± 0.8 kcal/mol
reaction energy: -5.1 ± 0.7 kcal/mol

reactant: OC/C(=C\F)[O:1][NH:2][SiH3:3]
product: OC/C(=C\F)[O:1][SiH2:3][NH2:2]
bonds: broken O1-N2, Si3-H4; formed O1-Si3, N2-H4
barrier: 45.5 ± 0.6 kcal/mol
reaction energy: -84.6 ± 0.6 kcal/mol

reactant: F/[CH:3]=[C:2](\C[OH:1])ON[SiH3]
product: F[CH2:3][C:2]1(ON[SiH3])C[O:1]1
bonds: broken O1-H4; formed O1-C2, C3-H4
barrier: 64.1 ± 0.6 kcal/mol
reaction energy: 3.8 ± 0.6 kcal/mol

reactant: C/[CH:4]=C(/CCSCO)[O:3][N:2]=[CH2:1]
product: C[CH2:4]C(CCSCO)=[O:3].[CH:1]#[N:2]
bonds: broken C1-H5, N2-O3; formed C4-H5
barrier: 24.8 ± 0.8 kcal/mol
reaction energy: -38.1 ± 0.8 kcal/mol

reactant: C=NO/[C:1](CCSC[OH:3])=[CH:2]\C
product: C=NO[C@H:1]1CCSC[O:3][C@@H:2]1C
bonds: broken O3-H4; formed C1-H4, C2-O3
barrier: 62.8 ± 0.8 kcal/mol
reaction energy: -8.3 ± 0.8 kcal/mol

reactant: C=NO/[C:1](CCS[CH2:3]O)=[CH:2]\C
product: C=NO[C@@:1]1([CH2:2]C)CCS[C@H:3]1O
bonds: broken C3-H4; formed C1-C3, C2-H4
barrier: 84.5 ± 0.8 kcal/mol
reaction energy: -20.3 ± 0.8 kcal/mol